Calculated reactions, lowest barriers found (gas phase, electronic energies; relative to separate molecules; from a machine-learned potential, ±0.6 kcal/mol)

# CCOS(C)(=O)=O.[SiH4]

| product | barrier (kcal/mol) | reaction energy (kcal/mol) |
|---|---|---|
| CCO[SH](C)(=O)O[SiH3] | 42.4 | 26.3 |
| CCOS(C)(=O)(O)[SiH3] | 72.3 | 52.7 |